Calculated reactions, lowest barriers found (gas phase, no zero-point energy; relative to separate molecules; ±0.04 eV)

C1=C(c2ccco2)C1.C=[N+](C)[O-]
1. CN1C[C@]2(c3ccco3)C[C@@H]2O1; Ea = 0.31 eV, ΔE = -2.21 eV
2. CN1C[C@]2(C3=CC3)OC=C[C@@H]2O1; Ea = 0.98 eV, ΔE = -0.57 eV
3. CN1CC(c2ccco2)=CCO1; Ea = 1.29 eV, ΔE = -2.81 eV
4. CN(O)Cc1coc(C2=CC2)c1; Ea = 1.53 eV, ΔE = -0.95 eV